Calculated relative energies of isomers, kcal/mol (gas phase, electronic energies; best shapes found)

isomer,energy
CC(=P)C(C)=S,0.0
C=C(P)C(=C)S,8.6 ± 0.4
C/C(S)=C1/CP1,10.3 ± 0.4
CC(S)C1=PC1,13.8 ± 0.4

isomer,energy
NC=C=C(F)C=O,0.0
C#CC(O)(F)C=N,3.6 ± 0.5
C=C=C(F)OC=N,11.1 ± 0.5
C#C[C@]1(F)O[C@@H]1N,16.3 ± 0.5
NC1OC=C=C1F,31.1 ± 0.5

isomer,energy
C=C1CCC(NSN)N=CO1,0.0
C=C=CCC(NC=O)NSN,4.4 ± 0.8
C=C1C=CC(NSN)NCO1,6.3 ± 0.8
C=C=CCC(/N=C\[O-])[NH2+]SN,35.6 ± 0.8

isomer,energy
CC([O-])(O)CCCO,0.0
CC(O)(O)[CH-]CCO,29.3 ± 0.3
[CH2-]C(O)(O)CCCO,32.4 ± 0.3

isomer,energy
CC([O-])(O)Cc1ccc(N)cc1,0.0
CC(O)(O)[CH-]c1ccc(N)cc1,18.4 ± 0.8
CC(O)(O)Cc1c[c-]c(N)cc1,24.9 ± 0.9
CC1(O)C[C-]2C=CC(N)(C=C2)O1,67.2 ± 1.1

isomer,energy
CC([O-])(O)CCCl,0.0
CC(O)(O)C[CH-]Cl,25.1 ± 0.5
[CH2-]C(O)(O)CCCl,31.1 ± 0.5

isomer,energy
CN/C=C(C)\C=C(/CBr)OC,0.0
C/N=C/C(C)=C\C(CBr)OC,1.6 ± 0.8
CO/C=C/C(C)=C\N(C)CBr,4.3 ± 0.8

isomer,energy
NOCC(=O)C(O)O,0.0
NO/C=C(\O)C(O)O,5.7 ± 0.6
NO/C=C(/O)C(O)O,9.3 ± 0.6

isomer,energy
C[C@]1(O)C[C@H]([O-])CO1,0.0
C[C@]([O-])(O)C[C@H]1CO1,12.2 ± 0.3
CC(O)(O)/C=C/C[O-],15.9 ± 0.3
C[C@]1(O)C[C@H](C[O-])O1,17.3 ± 0.3
[CH2-]C(O)(O)CC1CO1,42.8 ± 0.3

isomer,energy
C=C(C)CC(C)([O-])O,0.0
C=C([CH2-])CC(C)(O)O,11.3 ± 0.3
[CH2-]/C(C)=C/C(C)(O)O,20.4 ± 0.3
C=C(C)CC([CH2-])(O)O,32.8 ± 0.3